Computed reactions, easiest found (gas phase, electronic energies; reactants and products apart; machine-learned potential)

# CC1=C(C#CCl)C(C)(O)CO1
- CC(=O)COC(C)=C=C=CCl: energy change 14.8 ± 0.8 kcal/mol; activation energy 48.5 ± 0.8 kcal/mol
- C=C1OCC(C)(O)C1=C=CCl: energy change 1.9 ± 0.8 kcal/mol; activation energy 49.4 ± 0.8 kcal/mol  ([1,5] hydrogen shift)
- Cc1coc(C)c1C#CCl.O: energy change 0.2 ± 0.8 kcal/mol; activation energy 57.9 ± 0.8 kcal/mol  (loss of water)
- C[C@H]1OC[C@]2(C)O[C@]12C#CCl: energy change 20.5 ± 0.8 kcal/mol; activation energy 81.5 ± 0.8 kcal/mol
- C[C@H]1OC[C@]2(O)C[C@]12C#CCl: energy change 19.0 ± 0.8 kcal/mol; activation energy 93.5 ± 2.1 kcal/mol
- C[C@H]1OC[C@]2(C)OC(Cl)=C=C12: energy change 32.2 ± 0.8 kcal/mol; activation energy 103.0 ± 0.8 kcal/mol

# C=C(CC)ONC
- C=N.CCC(C)=O: energy change -30.6 ± 0.5 kcal/mol; activation energy 28.7 ± 0.6 kcal/mol

# F/C=C\C1BC1.NP[C@H]1N[C@H]1O
- NP([C@H]1N[C@H]1O)[C@H](F)C[C@H]1BC1: energy change -27.7 ± 0.8 kcal/mol; activation energy 41.5 ± 0.8 kcal/mol  (addition)